Calculated relative energies of isomers, kcal/mol (electronic energies, gas phase; best shapes found; machine-learned potential, ±0.5 kcal/mol)

isomer,energy
O=CC1(CCl)NS1,0
O=CC1(SCl)CN1,4
O=C/C(CS)=N\Cl,9
O=CC1(NCl)CS1,14
O=C=C(CS)NCl,21
C=[S+]/C(=C/[O-])NCl,37